Easiest calculated reactions found for O=C1C=C(CCl)C(=O)N1, by partner (gas phase, no zero-point energy; relative to separate molecules; from a machine-learned potential, ±1 kcal/mol)

| partner | products | barrier (kcal/mol) | reaction energy (kcal/mol) |
|---|---|---|---|
| pyrrole | O=C1NC(=O)[C@@]2(CCl)[C@@H]3C=C[C@@H](N3)[C@@H]12 | 17.9 | -7.9 |
| isoprene | CC1=CC[C@@H]2C(=O)NC(=O)[C@]2(CCl)C1 | 14.1 | -46.8 |
| hydrogen cyanide | N=COC1=NC(=O)C=C1CCl | 35.0 | 16.9 |
| phenol | O=C1NC(=O)[C@@]2(CCl)[C@@H]3C=C[C@@H](C(O)=C3)[C@@H]12 | 27.3 | -4.4 |
| hydrazine | NNC1(O)C=C(CCl)C(=O)N1 | 36.6 | -5.5 |